Calculated reactions and barriers (gas phase, no zero-point energy; relative to separate molecules; products apart, ions in contact; from a machine-learned potential)

reactant: C(C1CS1)=[C:4]=[CH2:3].O=N[C:1]#C[OH:2]
product: O=N[C:1](=C=[O:2])[CH2:3]/[CH:4]=C/C1CS1
bonds: broken O2–H5; formed C1–C3, H5–C4
reaction energy: -80.5 ± 0.8 kcal/mol
barrier: 11.9 ± 0.8 kcal/mol

---

reactant: C=C(N)[C:3](N)=[NH:4].O=[C:1]=[C:2]1OCO1
product: C=C(N)[C:3]1(N)[C:2]2(OCO2)[C:1](=O)[NH:4]1
bonds: formed C1–N4, C2–C3
reaction energy: -52.4 ± 0.8 kcal/mol
barrier: -1.9 ± 0.8 kcal/mol

reactant: C=C(N)C(=N)[NH2:3].O=[C:1]=[C:2]1OCO1
product: C=C(N)C(=N)[NH:3][C:1](=O)[CH:2]1OCO1
bonds: broken N3–H4; formed C1–N3, C2–H4
reaction energy: -62.3 ± 0.8 kcal/mol
barrier: 25.3 ± 0.9 kcal/mol

---

reactant: CCC(=C=O)[NH:1]/[C:2](=N/S)[O:3]C
product: CCC(=C=O)[N-:1][C:2]N=[SH+].C[OH:3]
bonds: broken N1–H4, C2–O3; formed O3–H4
reaction energy: 24.2 ± 0.8 kcal/mol
barrier: 54.7 ± 0.8 kcal/mol

reactant: CC[C:1](=[C:2]=O)[NH:3]/C(=N/S)OC
product: CC[CH:1]1[C:2](=O)[N:3]1/C(=N/S)OC
bonds: broken N3–H4; formed C1–H4, C2–N3
reaction energy: 4.8 ± 0.8 kcal/mol
barrier: 71.2 ± 0.8 kcal/mol

---

reactant: C=[N:1]C(C)[SH:2]
product: C=[NH+:1]C(C)[S-:2]
bonds: broken S2–H3; formed N1–H3
reaction energy: 23.8 ± 0.4 kcal/mol
barrier: 33.0 ± 0.3 kcal/mol

reactant: C[CH:2](N=[CH2:1])[SH:3]
product: C/[C:2](=N/[CH3:1])[SH:3]
bonds: broken C2–H4, S3–H5; formed C1–H5, S3–H4
reaction energy: -8.5 ± 0.4 kcal/mol
barrier: 60.1 ± 2.0 kcal/mol

reactant: C=[N:1][CH:2](S)[CH3:3]
product: C=[NH:1].S[CH:2]=[CH2:3]
bonds: broken N1–C2, C3–H4; formed N1–H4
reaction energy: 23.2 ± 0.3 kcal/mol
barrier: 69.8 ± 0.3 kcal/mol

reactant: C=N[CH:1]([CH3:2])[SH:3]
product: C=N[CH2:1][CH2:2][SH:3]
bonds: broken C1–S3, C2–H4; formed C1–H4, C2–S3
reaction energy: 1.4 ± 0.3 kcal/mol
barrier: 90.8 ± 2.0 kcal/mol

---

reactant: CB(C(=S)S)[C:1]#C[OH:2]
product: CB(C(=S)S)[CH:1]=C=[O:2]
bonds: broken O2–H3; formed C1–H3
reaction energy: -35.8 ± 0.6 kcal/mol
barrier: 22.3 ± 0.6 kcal/mol

reactant: C[B:1]([C:2]#[C:3]O)[C:4](=[S:5])[SH:6]
product: C[B:1]1/[C:2](=[CH:3]\O)[C:4](=[S:6])[S:5]1
bonds: broken B1–C4, S6–H7; formed B1–S5, C2–C4, C3–H7
reaction energy: -42.3 ± 0.6 kcal/mol
barrier: 32.5 ± 0.6 kcal/mol

reactant: CB(C(=S)[SH:2])[C:1]#CO
product: CB1C(=S)[S:2][CH:1]1[C]O
bonds: broken S2–H3; formed C1–S2, C1–H3
reaction energy: 25.2 ± 0.6 kcal/mol
barrier: 46.1 ± 0.6 kcal/mol

reactant: CB(C(=S)[SH:3])[C:1]#[C:2]O
product: CB1C(=S)[S:3][C:2](O)=[CH:1]1
bonds: broken S3–H4; formed C1–H4, C2–S3
reaction energy: -39.1 ± 0.6 kcal/mol
barrier: 57.1 ± 0.6 kcal/mol

---

reactant: C[CH:1](c1scc[cH:3]1)[Br:2].C[S+](C)[CH2-:4]
product: C[S+](C)[CH2:4][CH:3]1C=CS/C1=[CH:1]\C.[Br-:2]
bonds: broken C1–Br2; formed C3–C4
reaction energy: -28.2 ± 0.9 kcal/mol
barrier: 27.1 ± 0.9 kcal/mol